[R]C1=CC(=O)C=CC1=O with bromide: calculated barriers against R (gas phase, no zero-point energy; relative to the pair in contact; closed-shell steps only; lowest routes found; machine-learned potential)

R = allyl: C=CCC1=CC(=O)C=CC1=O.[Br-] → C=CCC(=C=O)/C=C([O-])\C=C/Br

barrier, reaction energy (kcal/mol)
methyl: 82.4 ± 1.0, +64.8 ± 0.9
methylthio: 80.0 ± 1.1, +60.8 ± 0.9
trifluoromethoxy: 75.0 ± 1.3, +55.7 ± 1.1
allyl: 82.2 ± 2.4, +64.5 ± 0.9
4-chlorophenyl: 78.1 ± 2.5, +57.3 ± 1.3
vinyl: 78.4 ± 2.3, +60.0 ± 0.9
ethynyl: 75.0 ± 2.2, +58.3 ± 0.8